Computed reactions, easiest found (electronic energies, gas phase; reactants and products apart; closed-shell steps only; machine-learned potential)

reaction, barrier, reaction energy (kcal/mol)
CN[C@H](O)[C@@](O)(C#CN)OC -> CN.COC(O)(C#CN)C=O | 42.5 ± 0.8 | 18.8 ± 0.8
CN[C@H](O)[C@@](O)(C#CN)OC -> CNC(O)C(=O)C#CN.CO | 46.9 ± 0.8 | 11.6 ± 0.8
CN[C@H](O)[C@@](O)(C#CN)OC -> C/N=C/C(O)(C#CN)OC.O | 62.7 ± 0.8 | 14.8 ± 0.8
CCC(=O)C(CC)=C(C)C -> C=C(C)/C(CC)=C(\O)CC | 32.5 ± 0.4 | 8.9 ± 0.4
CCC(=O)C(CC)=C(C)C -> CC/C(O)=C1/C(C)C1(C)C | 63.5 ± 2.1 | 24.4 ± 0.4
CCC(=O)C(CC)=C(C)C -> C/C=C(\O)C(CC)=C(C)C | 70.0 ± 0.4 | 9.8 ± 0.4
CCC(=O)C(CC)=C(C)C -> C=C(C)C(=C=O)CC.CC | 79.9 ± 0.4 | 24.4 ± 0.4
CC[C@]1(F)OC(=O)[C@H]1C=N -> CC/C(F)=C/C=N.O=C=O | 38.5 ± 0.7 | -10.9 ± 0.7
CC[C@]1(F)OC(=O)[C@H]1C=N -> CCC(=O)F.N=CC=C=O | 45.3 ± 0.7 | 13.7 ± 0.7
CC[C@]1(F)OC(=O)[C@H]1C=N -> CCC(=O)C(C=N)C(=O)F | 51.2 ± 0.7 | -4.8 ± 0.7
CC[C@]1(F)OC(=O)[C@H]1C=N -> CCC1(F)OC(=O)/C1=C\N | 57.3 ± 0.7 | -3.9 ± 0.7
CC[C@]1(F)OC(=O)[C@H]1C=N -> C/C=C1/OC(=O)C1C=N.F | 63.0 ± 0.7 | 21.7 ± 0.7
CC[C@]1(F)OC(=O)[C@H]1C=N -> C/C=C(\F)OC(=O)/C=C/N | 66.4 ± 0.7 | 4.0 ± 0.7
C=NCNC(=C)CC(O)=S -> C=NC/[NH+]=C(\C)CC(=O)[S-] | 19.5 ± 0.7 | 3.2 ± 0.7
C=NCNC(=C)CC(O)=S -> C=NCNC(=C)C.O=C=S | 78.7 ± 0.7 | -11.2 ± 0.7
C[C@]12NN1[C@H]2S -> C/C(=C\S)N=N | 23.8 ± 0.5 | -33.3 ± 0.4
C[C@]12NN1[C@H]2S -> CC(=N)/N=C\S | 23.9 ± 0.4 | -58.9 ± 0.4
C[C@]12NN1[C@H]2S -> CC1(CS)N=N1 | 35.0 ± 0.4 | -27.6 ± 0.4
C[C@]12NN1[C@H]2S -> CC1(C=S)NN1 | 36.8 ± 0.5 | -21.1 ± 0.4
CC1(Br)C=CO1.O=C1CCC1=S -> C[C@]1(Br)C[C@@H](OC2=CCC2=S)O1 | 32.0 ± 0.9 | -23.4 ± 0.8
CC(=C=O)[C@]1(N)O[C@@H]1C1CC1 -> CC(=C=O)C(=N)C(O)C1CC1 | 19.9 ± 0.8 | -17.8 ± 0.8
CC(=C=O)[C@]1(N)O[C@@H]1C1CC1 -> C[C@]12CC[C@H](C1=O)[C@H]1O[C@]12N | 55.9 ± 0.8 | -32.3 ± 0.8
CC(=C=O)[C@]1(N)O[C@@H]1C1CC1 -> CC#CO.N=C1OC1C1CC1 | 65.4 ± 0.8 | 55.2 ± 0.8
C=CO/C(=N\CCO)SC -> C=COC1(SC)NCCO1 | 51.3 ± 0.7 | -4.4 ± 0.7
C=CO/C(=N\CCO)SC -> C=CO.CSC1=NCCO1 | 52.0 ± 0.7 | 0.2 ± 0.7
C=CO/C(=N\CCO)SC -> C=C.CSC(=O)/N=C/CO | 63.1 ± 0.7 | 0.3 ± 0.7
CC1(C2CC2)CC1 -> C=CC(C)C1CC1 | 69.7 ± 2.0 | -4.4 ± 0.3
CC1(C2CC2)CC1 -> C=CCC1(C)CC1 | 70.1 ± 2.0 | -5.2 ± 0.3
CC1(C2CC2)CC1 -> C/C=C/C1(C)CC1 | 70.3 ± 2.0 | -8.8 ± 0.3
CC1(C2CC2)CC1 -> C[C@]12CCC[C@H]1C2 | 98.5 ± 0.6 | -24.3 ± 0.3
C/N=N/C(=N)O.CNCC(=O)Cl -> C=NN(C(=N)O)C(O)(Cl)CNC | 37.2 ± 0.9 | -4.8 ± 0.8
C/N=N/C(=N)O.CNCC(=O)Cl -> CN(CNCC(=O)Cl)/N=C(\N)O | 56.8 ± 2.2 | -23.5 ± 0.8
C[C@]1(CO)C=C[SiH2][Si@H]1F -> C=C(C)/C=C\[SiH2][SiH](O)F | 26.1 ± 0.7 | -25.5 ± 0.6
C[C@]1(CO)C=C[SiH2][Si@H]1F -> C=O.CC1=CC[SiH2][SiH]1F | 39.6 ± 0.6 | 16.6 ± 0.6
C[C@]1(CO)C=C[SiH2][Si@H]1F -> C[C@]12CO[C@H]1C[SiH2][Si@H]2F | 65.4 ± 0.6 | 8.3 ± 0.6
C[C@]1(CO)C=C[SiH2][Si@H]1F -> C.OCC1=CC=[SiH][SiH]1F | 79.2 ± 0.6 | 34.1 ± 0.6
C[C@]1(CO)C=C[SiH2][Si@H]1F -> C=O.C[C@@H]1C=C[SiH2][Si@H]1F | 90.4 ± 0.7 | 20.1 ± 0.6
CC1(C)CCO[SiH2]O1 -> C=C(C)CCO[SiH2]O | 61.0 ± 0.6 | 8.6 ± 0.6
CC1(C)CCO[SiH2]O1 -> CC(C)=CCO[SiH2]O | 70.9 ± 0.6 | 10.5 ± 0.6
CC1(C)CCO[SiH2]O1 -> C=CC(C)(C)O[SiH2]O | 74.7 ± 0.6 | 8.0 ± 0.6
CC1(C)CCO[SiH2]O1 -> CCC(C)(C)O[SiH]=O | 83.6 ± 0.7 | 10.6 ± 0.6
CC1(C)CCO[SiH2]O1 -> CC(C)(CC=O)O[SiH3] | 84.3 ± 0.6 | 43.3 ± 0.6